Loss of bromomethane, calculated (gas phase, electronic energies; products apart; closed-shell steps only; machine-learned potential)

(reaction energy, barrier; eV)
CO[C@@]1(Br)C[C@H](CF)CO1 → CBr.O=C1CC(CF)CO1: -0.30 ± 0.03, 2.48 ± 0.04
N/C=C(\F)C(O)(O)CBr → CBr.N/C=C(\F)C(=O)O: -0.12 ± 0.03, 3.12 ± 0.03
C=C(C)N(C)C(Br)CF → C=C(C)/N=C/CF.CBr: 0.75 ± 0.03, 3.26 ± 0.03
C=C=C(C=O)C(N)(F)CBr → C=C=C(C=O)C(=N)F.CBr: 0.83 ± 0.03, 4.08 ± 0.09
CC(C)=CCCCBr → C=CC=C(C)C.CBr: 0.95 ± 0.02, 4.17 ± 0.09